Computed reactions, easiest found (electronic energies, gas phase; relative to separate molecules; ±4 kJ/mol)

reactant: C#CCC1C=C1.O=C1CNC1S
product: SC1=C(O/C=C/CC2C=C2)CN1
barrier: 170 kJ/mol
reaction energy: -58 kJ/mol

reactant: C#CCC1C=C1.O=C1CNC1S
product: O=C1CNC1S/C=C/CC1C=C1
barrier: 215 kJ/mol
reaction energy: -152 kJ/mol